Lowest calculated barriers found (gas phase, electronic energies; reactants and products apart; closed-shell steps only)

**C=C(N)CCN.C[Si](C)(C)N**

| product | barrier (kJ/mol) | reaction energy (kJ/mol) | kind |
|---|---|---|---|
| CC(N)(CCN)N[Si](C)(C)C | 176 ± 3 | -59 ± 3 | addition |
| C[Si](C)(C)NCC(N)CCN | 331 ± 3 | -39 ± 3 | addition |

---

**CC1=C=C(CO)CSC1**

| product | barrier (kJ/mol) | reaction energy (kJ/mol) | kind |
|---|---|---|---|
| C=C(C#CC)CO.C=S | 153 ± 3 | 103 ± 3 | retro-[4+2] cycloaddition |
| C=C(C)C#CCO.C=S | 158 ± 3 | 114 ± 3 | retro-[4+2] cycloaddition |
| CC1=CC2(CO2)CSC1 | 195 ± 3 | -100 ± 3 |  |
| C=C(/C=C(\C)C=S)CO | 248 ± 3 | -78 ± 3 |  |
| CC1CSCC2=C1OC2 | 293 ± 3 | -71 ± 3 |  |

---

**CCS[C@]1(CC)NNC[Si@@H]1Cl**

| product | barrier (kJ/mol) | reaction energy (kJ/mol) | kind |
|---|---|---|---|
| CCC1=NNC[SiH]1Cl.CCS | 196 ± 3 | 35 ± 3 |  |
| CCS[C@]1(CC)[NH2+]N[CH-][Si@@H]1Cl | 257 ± 3 | 214 ± 3 | hydrogen shift |

---

**CC(=O)SC=O**

| product | barrier (kJ/mol) | reaction energy (kJ/mol) | kind |
|---|---|---|---|
| CC(O)=S.[C-]#[O+] | 108 ± 2 | 16 ± 2 | loss of carbon monoxide |
| C=C=O.OC=S | 164 ± 2 | 131 ± 2 | loss of ketene |
| C=C=O.O=CS | 266 ± 2 | 127 ± 2 | loss of ketene |
| C=C(O)SC=O | 296 ± 2 | 63 ± 2 | [1,3] hydrogen shift |

---

**C=C1CS[C@H](C)[C@H](C)S1**

| product | barrier (kJ/mol) | reaction energy (kJ/mol) | kind |
|---|---|---|---|
| C=C(C)SC(C)C(C)=S | 207 ± 3 | 54 ± 3 |  |
| C=CC(C)SCC(C)=S | 244 ± 3 | 76 ± 3 |  |

---

**CC1N=CCOC1=C=O**

| product | barrier (kJ/mol) | reaction energy (kJ/mol) | kind |
|---|---|---|---|
| C=CN1C(=O)C(=O)C1C | 139 ± 3 | -102 ± 3 | [3,3] sigmatropic shift |
| CC1=COCC=N1.[C-]#[O+] | 272 ± 3 | -57 ± 3 | loss of carbon monoxide |
| C=CC(=C=O)OCC=N | 290 ± 3 | 72 ± 3 |  |
| C=C/N=C\COC#CO | 313 ± 3 | 234 ± 3 |  |
| C=C/N=C\COC=C=O | 369 ± 9 | 106 ± 3 |  |